Isomers, calculated energies in kcal/mol (gas phase, electronic energies; best shapes found)

isomer,energy
N#C/C(Cl)=C\C(=O)C=C=O,0.0
N#CC(Cl)=C1C(=O)CC1=O,8.2 ± 0.7
N#C/C(Cl)=C1/C(=O)C=C1O,8.2 ± 0.7
N#C/C(Cl)=C1\C(=O)C=C1O,9.0 ± 0.7
[NH+]#C/C(Cl)=C1/C(=O)C=C1[O-],44.0 ± 0.8

isomer,energy
[O-]/C=C\c1ccco1,0.0
C=C([O-])c1ccco1,7.5 ± 0.3
CC(=O)c1cc[c-]o1,21.8 ± 0.3
O=C1C/C1=C\C=C/[O-],27.1 ± 0.4
[O-]C1=C2OC=CC2C1,43.4 ± 0.3
[O-]C1=C2C=CC(C1)O2,50.4 ± 0.3
[O-]C1=C2O[C@@H]3[C@H](C1)[C@H]23,78.6 ± 0.3

isomer,energy
ClC12CN1SPO2,0.0
OP/C(Cl)=C/N=S,13.8 ± 2.1
[S-]N1CC(Cl)=[O+]P1,27.6 ± 2.1
S=NCC1(Cl)OP1,33.1 ± 2.1

isomer,energy
COC1=C(C)B1C(C)C,0.0
COC#CB(C)C(C)C,8.1 ± 0.6
CO/C=C1/CB1C(C)C,20.0 ± 0.6